Addition: 15 computed examples (electronic energies, gas phase; relative to separate molecules; closed-shell steps only; machine-learned potential)

reaction energy, barrier in kJ/mol
- C=CN(C)C.O=C(O)CCS → CC(SCCC(=O)O)N(C)C: -81 ± 3, 73 ± 3
- C=[N+](C)[O-].OCS → CN(O)COCS: -63 ± 2, 79 ± 2
- C=[N+]=[N-].CSCS → CSCSCN=N: -63 ± 2, 135 ± 2
- N/N=C1C=C\1Br.O=CC(Cl)CS → N/N=C1/[C@H](Br)[C@H]1O/C=C(/Cl)CS: -86 ± 4, 139 ± 4
- NCCS.O=CO → OC(O)NCCS: -4 ± 2, 147 ± 2
- C=C=NCC.ClC1CC=NO1 → C=C(NCC)N1C=CC(Cl)O1: -62 ± 3, 156 ± 3
- COCCN=[N+]=[N-].[SiH4] → COCCN([SiH3])[NH+]=[N-]: -5 ± 2, 159 ± 2
- C#CCCS.c1c[nH]cn1 → SCC=C=CC1CNC=N1: -15 ± 3, 192 ± 3
- C#CCCS.CCO → C=C(CCS)OCC: -147 ± 2, 199 ± 2
- CC1=C[SiH]1N.CN(C)CC=N → C=C1[C@H](NCCN(C)C)[Si@H]1N: -10 ± 3, 203 ± 3
- C=C(C=N)NC.C=NC(F)CF → C=N[C@H](F)[C@@H](F)C/C(=C\N)NC: -70 ± 4, 235 ± 4
- C=C(F)C(=C)Br.NC1(N)CC1Cl → C=C(Br)[C@](C)(F)[C@]1(Cl)CC1(N)N: -98 ± 4, 240 ± 9
- CC(=O)CCS.c1ccoc1 → CC(=O)C[C@H](S)[C@H]1C=CCO1: -19 ± 3, 279 ± 3
- C=CN(C)C.NC(=O)CS → CN(C)CCNC(=O)CS: -64 ± 3, 329 ± 3
- C=CO.O=C(O)CCS → O=C(O)C(CS)CCO: -78 ± 3, 362 ± 3